Calculated relative energies of isomers, eV (gas phase, electronic energies; best shapes found; from a machine-learned potential, ±0.02 eV)

N#CCO/C=C/[SiH3] < C=C=NC([SiH3])C=O < N#C[CH-]/[O+]=C\C[SiH3]
0.00, 0.50, 1.70